Computed reactant, transition state and product (gas phase, no zero-point energy; ±0.6 kcal/mol)

CC/C(=C\CCl)CNC → C=C/C(=C\C)CNC.Cl (loss of hydrogen chloride)

Reactant (Å):
C 1.91 -1.11 1.36
C 1.23 -1.34 0.01
C 0.03 -0.45 -0.18
C -1.21 -0.80 0.16
C -1.58 -2.11 0.76
Cl -2.30 -3.22 -0.46
C 0.35 0.89 -0.78
N -0.73 1.85 -0.68
C -0.38 3.12 -1.29
H 2.18 -0.07 1.49
H 1.23 -1.38 2.18
H 2.81 -1.71 1.46
H 0.96 -2.39 -0.10
H 1.95 -1.12 -0.79
H -2.02 -0.11 -0.05
H -2.33 -2.00 1.54
H -0.72 -2.63 1.18
H 1.28 1.26 -0.33
H 0.57 0.75 -1.84
H -0.95 1.99 0.30
H -1.18 3.84 -1.12
H 0.56 3.55 -0.91
H -0.27 2.99 -2.36

Transition state (Å), 45.7 kcal/mol above it:
C 1.76 -1.65 1.48
C 1.23 -1.07 0.17
C 0.14 -0.15 0.14
C -1.13 -0.44 0.68
C -1.42 -1.66 1.21
Cl -0.35 -3.47 -0.71
C 0.29 1.04 -0.77
N -0.82 1.96 -0.76
C -0.63 3.03 -1.72
H 2.60 -1.04 1.83
H 1.02 -1.66 2.27
H 2.12 -2.67 1.32
H 0.66 -2.00 -0.35
H 2.04 -0.76 -0.48
H -1.93 0.23 0.43
H -2.46 -1.94 1.37
H -0.68 -2.37 1.54
H 1.25 1.52 -0.53
H 0.40 0.64 -1.78
H -0.91 2.36 0.17
H -1.45 3.74 -1.65
H 0.31 3.58 -1.59
H -0.64 2.61 -2.73

Product (Å), at 12.2 kcal/mol:
C 1.47 -1.25 2.06
C 1.27 -0.45 0.81
C 0.11 -0.17 0.20
C -1.22 -0.62 0.63
C -1.51 -1.84 1.09
Cl 1.16 -3.10 -1.57
C 0.11 0.72 -1.02
N -0.53 1.99 -0.71
C -0.61 2.86 -1.88
H 2.26 -0.81 2.67
H 0.56 -1.31 2.65
H 1.78 -2.27 1.83
H 0.97 -2.07 -0.83
H 2.17 -0.04 0.36
H -2.01 0.10 0.50
H -2.53 -2.10 1.35
H -0.77 -2.62 1.19
H 1.13 0.84 -1.39
H -0.47 0.25 -1.82
H -0.00 2.45 0.01
H -1.02 3.82 -1.60
H 0.36 3.02 -2.37
H -1.29 2.41 -2.61

Changing bonds at start, saddle and product (Å; atoms numbered as listed): C2–H13 1.09, 1.21, 2.32; C5–Cl6 1.80, 2.85, 3.98; Cl6–H13 3.38, 1.82, 1.29


CC#C/C(=N\N)C(C)(C)N → CC=C=C(N=N)C(C)(C)N ([1,5] hydrogen shift)

Reactant (Å):
C 1.21 -1.19 3.24
C 0.89 -0.58 1.95
C 0.62 -0.10 0.88
C 0.33 0.53 -0.38
N 1.04 1.50 -0.83
N 2.14 1.88 -0.10
C -0.84 0.01 -1.21
C -0.58 -1.44 -1.57
C -2.12 0.13 -0.39
N -1.02 0.76 -2.45
H 1.67 -2.16 3.10
H 0.30 -1.33 3.83
H 1.89 -0.56 3.81
H 2.35 2.85 -0.29
H 2.08 1.68 0.89
H 0.32 -1.53 -2.18
H -1.42 -1.83 -2.15
H -0.46 -2.05 -0.68
H -2.34 1.18 -0.17
H -2.03 -0.41 0.55
H -2.95 -0.28 -0.96
H -0.17 0.71 -2.99
H -1.13 1.74 -2.23

Transition state (Å), 42.1 kcal/mol above it:
C 2.11 -0.83 2.88
C 1.25 -0.14 1.87
C 0.47 -0.47 0.90
C 0.15 0.23 -0.27
N 0.77 1.40 -0.39
N 1.75 1.77 0.34
C -0.99 -0.09 -1.23
C -1.06 -1.59 -1.45
C -2.29 0.41 -0.63
N -0.81 0.56 -2.53
H 2.61 -1.69 2.44
H 1.49 -1.18 3.71
H 2.85 -0.15 3.28
H 1.74 2.79 0.39
H 1.43 1.03 1.69
H -0.13 -1.96 -1.90
H -1.88 -1.82 -2.12
H -1.20 -2.11 -0.51
H -2.27 1.50 -0.52
H -2.45 -0.02 0.36
H -3.13 0.15 -1.28
H 0.03 0.21 -2.97
H -0.66 1.55 -2.40

Product (Å), at 13.3 kcal/mol:
C 2.30 -1.41 2.10
C 1.12 -0.48 2.07
C 0.64 0.06 0.98
C 0.14 0.63 -0.09
N 0.59 1.92 -0.54
N 1.76 2.20 -0.21
C -0.99 0.07 -0.95
C -1.31 -1.36 -0.56
C -2.23 0.95 -0.78
N -0.63 0.08 -2.37
H 2.71 -1.54 1.10
H 2.01 -2.38 2.49
H 3.08 -1.01 2.75
H 1.93 3.15 -0.57
H 0.64 -0.23 3.02
H -0.44 -2.00 -0.69
H -2.11 -1.73 -1.19
H -1.61 -1.42 0.49
H -2.01 1.98 -1.06
H -2.56 0.94 0.26
H -3.03 0.57 -1.41
H 0.19 -0.48 -2.52
H -0.40 1.03 -2.66

Changing bonds at start, saddle and product (Å; atoms numbered as listed): N6–H15 1.01, 1.57, 4.19; C2–H15 2.76, 1.20, 1.09


C=CC(N)CC(C)=O → C=C(C)O.C=CC=N

Reactant (Å):
C -0.41 -1.69 -2.34
C -0.99 -0.76 -1.59
C -0.61 -0.46 -0.17
N -1.79 -0.59 0.68
C 0.06 0.93 -0.10
C 0.58 1.17 1.30
C 2.02 0.81 1.56
O -0.15 1.58 2.18
H -0.71 -1.85 -3.37
H 0.38 -2.32 -1.95
H -1.78 -0.15 -2.00
H 0.11 -1.21 0.16
H -2.55 -0.04 0.29
H -1.61 -0.20 1.60
H 0.88 0.97 -0.82
H -0.68 1.69 -0.34
H 2.22 0.84 2.63
H 2.66 1.51 1.04
H 2.24 -0.18 1.16

Transition state (Å), 39.2 kcal/mol above it:
C -0.36 -1.41 -2.54
C -1.12 -0.78 -1.64
C -0.82 -0.79 -0.22
N -1.72 -0.56 0.71
C 0.36 1.35 -0.09
C 0.55 1.03 1.23
C 1.90 0.59 1.73
O -0.42 0.97 2.08
H -0.62 -1.41 -3.59
H 0.53 -1.94 -2.24
H -2.01 -0.24 -1.95
H 0.09 -1.29 0.10
H -2.56 -0.12 0.34
H -1.24 0.07 1.57
H 1.19 1.37 -0.78
H -0.58 1.79 -0.41
H 2.19 1.20 2.58
H 2.67 0.66 0.96
H 1.84 -0.45 2.08

Product (Å), at 16.2 kcal/mol:
C -1.52 -2.24 -2.68
C -2.10 -1.31 -1.91
C -1.39 -0.70 -0.79
N -1.86 0.17 0.02
C 1.26 1.74 0.27
C 1.28 1.03 1.40
C 2.49 0.85 2.26
O 0.21 0.39 1.92
H -2.04 -2.70 -3.51
H -0.50 -2.56 -2.49
H -3.12 -0.99 -2.09
H -0.36 -1.01 -0.64
H -2.82 0.41 -0.21
H -0.56 0.49 1.33
H 2.17 2.22 -0.08
H 0.36 1.86 -0.31
H 2.30 1.25 3.25
H 3.35 1.35 1.83
H 2.71 -0.21 2.37

Changing bonds at start, saddle and product (Å; atoms numbered as listed): C3–C5 1.55, 2.45, 3.76; N4–H14 1.01, 1.17, 1.87; O8–H14 2.38, 1.32, 0.98